Easiest reactions found, calculated (electronic energies, gas phase; reactants and products apart; from a machine-learned potential, ±0.6 kcal/mol)

reactant: N#CC(O)N=O.OP1CCCN1
product: N=C(OP1CCCN1)C(O)N=O
barrier: 51.8 kcal/mol
reaction energy: -14.9 kcal/mol

---

reactant: CC1(O)CNCP1[SiH3]
product: CC1=PCNC1.O[SiH3]
barrier: 32.8 kcal/mol
reaction energy: -6.3 kcal/mol

reactant: CC1(O)CNCP1[SiH3]
product: C=PC(C)(O)CN[SiH3]
barrier: 41.7 kcal/mol
reaction energy: 6.0 kcal/mol

reactant: CC1(O)CNCP1[SiH3]
product: CC(=O)CNCP[SiH3]
barrier: 50.1 kcal/mol
reaction energy: 6.5 kcal/mol

reactant: CC1(O)CNCP1[SiH3]
product: CC1([SiH3])CNCP1O
barrier: 60.3 kcal/mol
reaction energy: -16.6 kcal/mol

reactant: CC1(O)CNCP1[SiH3]
product: C=C1CNCP1[SiH3].O
barrier: 64.5 kcal/mol
reaction energy: 13.3 kcal/mol

reactant: CC1(O)CNCP1[SiH3]
product: CC1=CNCP1[SiH3].O
barrier: 65.0 kcal/mol
reaction energy: 5.9 kcal/mol

reactant: CC1(O)CNCP1[SiH3]
product: CC1(O)CNCP[SiH2]1
barrier: 69.1 kcal/mol
reaction energy: -1.4 kcal/mol